Calculated reaction energies (gas phase, electronic energies; ±0.8 kcal/mol)

**C=C=C1CCCC1(N)COC**
* CC#CCCCC(=N)COC, energy change 11 kcal/mol